Lowest calculated barriers found (gas phase, no zero-point energy; products apart; closed-shell steps only; machine-learned potential)

# C=CC(C)(CC)C(=O)N(C)O
- CCC1(C)CCON(C)C1=O: energy change -13.3 ± 0.8 kcal/mol, Ea = 60.0 ± 2.2 kcal/mol
- CC[C@]1(C)C(=O)N(C)[C@H]1CO: energy change -37.4 ± 0.8 kcal/mol, Ea = 66.5 ± 2.1 kcal/mol
- CC[C@]1(C)C(=O)N(O)C[C@H]1C: energy change -26.2 ± 0.8 kcal/mol, Ea = 83.0 ± 0.8 kcal/mol


# Br[C@H]1C2=C[C@@H]1NO2
- O=C1[C@H](Br)[C@H]2N[C@@H]12: energy change -118.8 ± 2.1 kcal/mol, Ea = 1.2 ± 2.1 kcal/mol
- Br/C=C1\C=CNO1: energy change -105.2 ± 2.1 kcal/mol, Ea = 12.7 ± 2.1 kcal/mol


# C[C@H]1C(N(N)F)[C@@H]1C
- C[C@H]1C(N=N)[C@@H]1C.F: energy change -25.4 ± 0.6 kcal/mol, Ea = 17.1 ± 0.6 kcal/mol
- C[C@@H](N)[C@@H](C)/C=N/F: energy change -27.2 ± 0.6 kcal/mol, Ea = 70.4 ± 2.1 kcal/mol


# CCC#CC(C)(CC)CC=N
- C=C(C#CCC)CC.C=CN: energy change 23.7 ± 0.8 kcal/mol, Ea = 61.1 ± 0.8 kcal/mol


# NC1=C(C=O)CCC1
- N=C1CCC/C1=C/O: energy change 5.3 ± 0.6 kcal/mol, Ea = 9.9 ± 0.6 kcal/mol
- NC1=CCC/C1=C/O: energy change 14.8 ± 0.6 kcal/mol, Ea = 71.0 ± 0.6 kcal/mol
- C=C(C=O)/C(N)=C\C: energy change 26.2 ± 0.6 kcal/mol, Ea = 98.4 ± 0.6 kcal/mol
- CCCC(=C=N)C=O: energy change 28.2 ± 0.6 kcal/mol, Ea = 100.5 ± 0.6 kcal/mol
- NC1=CCCC1.[C-]#[O+]: energy change 12.9 ± 0.6 kcal/mol, Ea = 100.9 ± 0.6 kcal/mol


# NCC(CF)SN
- NCC(F)CSN: energy change -3.4 ± 0.5 kcal/mol, Ea = 56.8 ± 0.5 kcal/mol
- NS[C-](C[NH3+])CF: energy change 32.6 ± 0.5 kcal/mol, Ea = 60.2 ± 0.5 kcal/mol
- NC/C=C/F.NS: energy change 26.1 ± 0.5 kcal/mol, Ea = 62.4 ± 0.6 kcal/mol
- C=C(CN)SN.F: energy change 10.7 ± 0.5 kcal/mol, Ea = 62.6 ± 0.5 kcal/mol
- C=N.N[SH+][CH-]CF: energy change 68.0 ± 0.5 kcal/mol, Ea = 79.1 ± 0.5 kcal/mol
- NSCC(N)CF: energy change -2.1 ± 0.5 kcal/mol, Ea = 92.4 ± 0.6 kcal/mol


# OC1=C[C@H]2C(=C=S)[C@@H]12
- [OH+]=C1C=CC1C#C[S-]: energy change 11.6 ± 2.1 kcal/mol, Ea = 13.0 ± 0.6 kcal/mol
- OC1=CC(=C=S)C=C1: energy change -62.3 ± 0.6 kcal/mol, Ea = 23.6 ± 2.5 kcal/mol
- O=C1[C@H]2[C@H]3[C@@H]1[C@]32C=S: energy change -12.5 ± 0.6 kcal/mol, Ea = 50.9 ± 0.6 kcal/mol


# C1OC2NN12
- C=NNC=O: energy change -48.4 ± 0.4 kcal/mol, Ea = 24.7 ± 0.4 kcal/mol
- N=C1NCO1: energy change -51.3 ± 0.3 kcal/mol, Ea = 40.6 ± 2.0 kcal/mol
- C1=NN1.C=O: energy change 20.8 ± 0.3 kcal/mol, Ea = 52.9 ± 0.4 kcal/mol